Computed activation energies (gas phase, no zero-point energy; closed-shell steps only; machine-learned potential)

{
 "reactant": "CC(NN)SN(C)C",
 "reactions_ev": [
  {
   "product": "C.CN(C)S/C=N/N",
   "barrier": 3.73,
   "error": 0.09,
   "type": "loss of methane"
  },
  {
   "product": "CC(=N)SN(C)C.N",
   "barrier": 3.73,
   "error": 0.02,
   "type": "loss of ammonia"
  }
 ]
}